Isomers, calculated energies in kcal/mol (gas phase, no zero-point energy; best shapes found)

CC1(C)BCCC1 < CC1BC(C)(C)C1 < BC(C)(C)CC=C
0, 25 ± 1, 27 ± 1

---

C=NCCC(C)(Br)C#N < C=NCCN=C=C(C)Br < CC(Br)=C=NCN1CC1 < C=[N+]1C[N-]/C(=C(\C)Br)C1 < C=[N+]1C[N-]/C(=C(/C)Br)C1
0, 30 ± 1, 44 ± 1, 52 ± 2, 55 ± 2

---

C=C(C(C)=O)C(C)(O)F < CC(=O)[C@@]1(C)O[C@@]1(C)F ≈ C=C(O)C(=C)C(C)(O)F
0, 11 ± 1, 11 ± 1

---

C=NC1(N(CCCl)NC)CS1 < C=N/C(=C/S)N(CCCl)NC < C=NC(C=S)N(CCCl)NC < C=N/C(=C/[S-])N(CCCl)[NH2+]C
0, 2 ± 1, 7 ± 1, 11 ± 1